Computed reactions and their energies (gas phase, no zero-point energy; relative to separate molecules; ±0.8 kcal/mol)

C(=[O:3])[CH:4]1COC1.ClCN1[CH:1]=[CH:2]1 → ClCN1[CH2:1][CH:2]1[O:3]C=[C:4]1COC1 (addition): broken C4–H5; formed C1–H5, C2–O3; energy change -46 kcal/mol